Calculated barriers (gas phase, electronic energies; relative to separate molecules; closed-shell steps only)

Start: C=C(Cl)SCS.N#CC1CSC1

| product | barrier (eV) | kind |
|---|---|---|
| SCSC(Cl)CN=C=C1CSC1 | 2.01 ± 0.04 | addition |
| C=C(Cl)SCSC(=N)C1CSC1 | 2.09 ± 0.04 | addition |
| C=C(Cl)SCSN[C]C1CSC1 | 2.49 ± 0.04 | addition |

Start: NC1=C(S)OOCC1

| product | barrier (eV) | kind |
|---|---|---|
| C=C(N)C(=O)S.C=O | 0.10 ± 0.02 | retro-[4+2] cycloaddition |

Start: C#CCNCN.CC(N)C(O)=S

| product | barrier (eV) | kind |
|---|---|---|
| C=C(CNCN)SC(=O)C(C)N | 1.14 ± 0.04 | addition |

Start: OC(O)C(P)Br

| product | barrier (eV) | kind |
|---|---|---|
| O.O=CC(P)Br | 2.04 ± 0.02 | loss of water |
| OC(O)C=[PH2]Br | 2.12 ± 0.02 | [1,2] shift of a group |
| Br.O=C(O)CP | 2.17 ± 0.02 | loss of hydrogen bromide |
| Br.OC(O)C=P | 2.32 ± 0.09 | loss of hydrogen bromide |
| O[C@H](Br)[C@@H](O)P | 2.44 ± 0.02 |  |
| O.O/C=C(/P)Br | 2.84 ± 0.02 | loss of water |
| O=CO.PCBr | 3.33 ± 0.02 | loss of formic acid |
| O=C(O)C(P)Br.[H][H] | 3.62 ± 0.02 | loss of hydrogen |

Start: ON1N=NCC1Cl

| product | barrier (eV) | kind |
|---|---|---|
| N#N.ON1CC1Cl | 1.45 ± 0.09 | loss of nitrogen |
| [O-]N1[NH+]=NCC1Cl | 2.42 ± 0.02 | [1,3] hydrogen shift |
| ClC1C=NN=N1.O | 2.69 ± 0.09 | loss of water |
| N#[N+]CCCl.[N-]=O | 4.74 ± 0.02 |  |

Start: C#CC(=S)C(C)C(C)=S

| product | barrier (eV) | kind |
|---|---|---|
| C#C[C@@]1(S)SC(=C)[C@H]1C | 1.84 ± 0.03 |  |
| C#C/C(S)=C(\C)C(C)=S | 2.24 ± 0.03 | [1,3] hydrogen shift |
| C=C=C1SSC(=C)C1C | 2.25 ± 0.09 |  |
| C[C@@H]1C2=C=C[C@]1(C)SS2 | 2.26 ± 0.03 |  |
| C#C[C@@H]1SSC(=C)[C@@H]1C | 2.48 ± 0.03 |  |

Start: CC(O)(O)C[NH3+]

| product | barrier (eV) | kind |
|---|---|---|
| CC(=O)C[NH3+].O | 1.99 ± 0.02 | loss of water |
| CCC(O)=[OH+].N | 2.64 ± 0.02 | loss of ammonia |
| C/C(O)=C/[NH3+].O | 2.98 ± 0.02 | loss of water |
| C[NH2+]C(C)(O)O | 3.88 ± 0.02 |  |

Start: OCC1(F)CCC1

| product | barrier (eV) | kind |
|---|---|---|
| F.OCC1=CCC1 | 2.62 ± 0.02 | loss of hydrogen fluoride |
| F.OC=C1CCC1 | 2.80 ± 0.02 | loss of hydrogen fluoride |
| C=C.C=C(F)CO | 3.07 ± 0.09 | retro-[2+2] cycloaddition |
| OCC1(CF)CC1 | 3.51 ± 0.02 |  |
| CC1(F)CCOC1 | 3.77 ± 0.09 |  |
| O=CC1(F)CCC1.[H][H] | 4.11 ± 0.02 | loss of hydrogen |
| OC1(F)CCCC1 | 4.13 ± 0.02 |  |